Computed reactions and their energies (electronic energies, gas phase; relative to separate molecules; machine-learned potential, ±0.8 kcal/mol)

Reactions of CC#CC#CO.CC1=COSC1
* CC1=C=C=C(O)[C@@]2(C)CSO[C@@H]12, energy change -17.1 kcal/mol
* CC1=C=C=C(O)[C@@H]2OSC[C@]12C, energy change -16.4 kcal/mol
* C=C1CSOC1/C(C#CC)=C/O, energy change -46.1 kcal/mol